Loss of carbon monoxide, calculated (electronic energies, gas phase; products apart; closed-shell steps only; ±0.7 kcal/mol)

barrier, reaction energy in kcal/mol
C=C1C(=O)N[C@@H](C)[C@H]1C=O>>CC1=CC(C)NC1=O.[C-]#[O+]  43  -7
C=C/C(C=O)=N\PC>>C=C[C]NPC.[C-]#[O+]  60  39
CCC(C)CSC=O>>CCC(C)CS.[C-]#[O+]  61  8
C/C=C(/C)C(=C=O)[SiH2]O>>C=C/C(C)=C/[SiH2]O.[C-]#[O+]  70  10
C[C@@]1(C(=O)F)CC[C@H]1F>>C[C@@]1(F)CC[C@H]1F.[C-]#[O+]  89  15
COCC(=O)NCCCO>>COCNCCCO.[C-]#[O+]  101  24
C=C(Cl)C(=C=O)C(=O)F>>C=C(Cl)C(F)=C=O.[C-]#[O+]  109  37
CC(C)(C)CC(=O)NCS>>CC(C)(C)CNCS.[C-]#[O+]  110  26
CC(=O)OCNC(=O)COS(=O)(=O)O>>COCNC(=O)COS(=O)(=O)O.[C-]#[O+]  110  22
CC(C)(C)CNC(=O)CCC(=O)O>>CC(C)(C)CNC(=O)CCO.[C-]#[O+]  113  28